Computed reactions, easiest found (electronic energies, gas phase; relative to separate molecules; products apart, ions in contact; from a machine-learned potential)

product, barrier, reaction energy (kcal/mol)

From BC(C)(CC)C(=O)NCN
BC(C)(CC)C(=N)O.C=N	42.3 ± 0.7	+33.2 ± 0.7
BC(C)(CC)C(N)=O.C=N	76.5 ± 0.7	+19.9 ± 0.7

From C=NC1(CC)C=C1
CCC1=NCC=C1	31.8 ± 0.5	-60.7 ± 0.5  ([1,3] shift of a group)
C#N.CCC1=CC1	43.6 ± 0.5	+2.3 ± 0.5  (loss of hydrogen cyanide)
C=C.CN=C1C=C1	63.8 ± 0.5	+27.1 ± 0.5  (loss of ethylene)

From N=C1C[C@@](O)(F)C[C@@H]1O
F.N=C1CC(=O)CC1O	41.8 ± 0.6	+11.0 ± 0.6  (loss of hydrogen fluoride)
N[C@@]12C[C@@](O)(F)C[C@@H]1O2	41.9 ± 0.6	+13.9 ± 0.6
N=C1C=CC(O)(F)C1.O	70.6 ± 0.6	+12.6 ± 0.6  (loss of water)
N=C1C=C(F)CC1O.O	72.1 ± 0.6	+18.4 ± 0.6  (loss of water)
N=C1CC(F)=CC1O.O	78.5 ± 0.6	+24.2 ± 0.6  (loss of water)
CC(=N)C(O)CC(=O)F	80.7 ± 0.6	-4.0 ± 0.6
NC1=C(O)CC(O)(F)C1	82.0 ± 0.6	+1.9 ± 0.6  ([1,3] hydrogen shift)

From C[N+](C)([O-])CCN
C=CN.CN(C)O	29.8 ± 0.5	+2.7 ± 0.5
C=[N+](C)CCN.[OH-]	43.3 ± 0.5	+18.5 ± 0.5  (loss of hydroxide)
C[N+](C)(O)[CH-]CN	46.2 ± 0.5	+40.8 ± 0.5  ([1,3] hydrogen shift)
CN(C)OCCN	59.4 ± 0.5	-9.8 ± 0.5  ([1,2] shift of a group)
CON(C)CCN	64.2 ± 0.5	-7.8 ± 0.5  ([1,2] shift of a group)
CNCCN(C)O	68.2 ± 0.6	-10.1 ± 0.5

From COC/C=C(\C=O)CCl
C=CC(C=O)CCl.C=O	52.1 ± 0.6	+11.7 ± 0.6  (loss of formaldehyde)
C=CC(=C=O)CCl.CO	75.9 ± 2.1	+14.2 ± 0.6  (loss of methanol)

From C=C1CC1C#N.FC1=CN=CC1
N#C[C@@H]1C[C@@]12C[C@H]1C[C@]2(F)C=N1	15.9 ± 0.8	-45.4 ± 0.8  ([4+2] cycloaddition)
C=C1C[C@@]1(C#N)[C@]1(F)C=NCC1	50.6 ± 0.9	-26.4 ± 0.8  (addition)
C=C1C[C@@H]1/C=N/[C@@H]1CC(F)=C=N1	94.2 ± 0.9	+60.5 ± 2.2  (addition)